Hydrogen shift, carried by another molecule, calculated (electronic energies, gas phase; reactants and products apart; closed-shell steps only; from a machine-learned potential)

(reaction energy, barrier; kcal/mol)
C#[N+][O-].C/C=C\S>>C/C=C\S.[C-]#[N+]O  +14.7 ± 0.5  51.9 ± 0.5
C=C1NC1C#N.C=NC(C)N=S>>C=NC(C)N=S.CC1=NC1C#N  -10.4 ± 2.2  18.8 ± 2.2
CC(=C=N)SS.O=C1CNSC1>>CC(C#N)SS.O=C1CNSC1  -23.2 ± 0.8  36.0 ± 0.8
C#[N+][O-].C=C/C=C/C(C)(C)C>>C=C/C=C/C(C)(C)C.[C-]#[N+]O  +14.7 ± 0.8  55.1 ± 0.8
C=C(P)CO.O=C1CNC1=S>>C=C(P)CO.O=C1CN=C1S  +8.5 ± 0.8  45.8 ± 0.8
C/C=C/CC#N.C=CC=C>>C=CC=C.C=CCCC#N  +1.9 ± 0.7  76.9 ± 0.7
C/C=C\[SiH3].CN(C)C>>C=CC[SiH3].CN(C)C  +0.3 ± 0.6  38.8 ± 0.6
C/C=C/CC.C=CO>>C/C=C/CC.CC=O  -9.3 ± 0.3  55.8 ± 0.3
C=C(Br)C#CS.COSC(O)P>>C=C(Br)C=C=S.COSC(O)P  -15.3 ± 0.8  25.5 ± 0.8
C=C/C=C/S.CN>>C=CCC=S.CN  +4.3 ± 0.5  21.4 ± 0.5
C#[N+][O-].C/C=C\Cl>>C/C=C\Cl.[C-]#[N+]O  +14.7 ± 0.5  61.4 ± 0.5